Computed reactions, easiest found (electronic energies, gas phase; products apart; closed-shell steps only)

Reactant: CCO/C(C)=C(/C)N
Product: C=C.CC(=O)C(C)N
Barrier: 44.5 ± 0.6 kcal/mol
Reaction energy: 9.0 ± 0.6 kcal/mol

Reactant: CCO/C(C)=C(/C)N
Product: [CH2-]/C([NH3+])=C(\C)OCC
Barrier: 75.6 ± 0.6 kcal/mol
Reaction energy: 63.5 ± 0.6 kcal/mol

Reactant: CCO/C(C)=C(/C)N
Product: C=C=C(C)N.CCO
Barrier: 77.2 ± 0.6 kcal/mol
Reaction energy: 33.1 ± 0.6 kcal/mol

Reactant: CCO/C(C)=C(/C)N
Product: C.CCOC(C)=C=N
Barrier: 109.3 ± 2.1 kcal/mol
Reaction energy: 32.1 ± 0.6 kcal/mol

---

Reactant: C=C[Si](N)(Br)OCF
Product: C=C[SiH](N)Br.O=CF
Barrier: 66.4 ± 0.6 kcal/mol
Reaction energy: 38.6 ± 0.6 kcal/mol

Reactant: C=C[Si](N)(Br)OCF
Product: C/C=[Si](\N)Br.O=CF
Barrier: 69.8 ± 0.6 kcal/mol
Reaction energy: 63.3 ± 0.6 kcal/mol

Reactant: C=C[Si](N)(Br)OCF
Product: C=C.N=[Si](Br)OCF
Barrier: 75.1 ± 0.6 kcal/mol
Reaction energy: 58.4 ± 0.6 kcal/mol

Reactant: C=C[Si](N)(Br)OCF
Product: F.N[Si]1(Br)C=CCO1
Barrier: 80.4 ± 0.6 kcal/mol
Reaction energy: -2.3 ± 0.6 kcal/mol

Reactant: C=C[Si](N)(Br)OCF
Product: C[C@H]1N[Si@@]1(Br)OCF
Barrier: 82.6 ± 0.6 kcal/mol
Reaction energy: 33.9 ± 0.6 kcal/mol

---

Reactant: CC(=O)C(=C=N)C#CCO
Product: C/C(O)=C(/C#N)C#CCO
Barrier: 26.7 ± 0.7 kcal/mol
Reaction energy: -17.4 ± 0.7 kcal/mol

Reactant: CC(=O)C(=C=N)C#CCO
Product: CC(=O)C(=C=CCO)C#N
Barrier: 59.9 ± 0.7 kcal/mol
Reaction energy: -20.8 ± 0.7 kcal/mol

---

Reactant: CCC(=O)N1CS1
Product: C=[S+]/N=C(\[O-])CC
Barrier: 43.0 ± 0.5 kcal/mol
Reaction energy: 5.3 ± 0.5 kcal/mol